Computed reactions, easiest found (electronic energies, gas phase; products apart)

Reactant: C1CC2(CN=NSC2)N1
Product: C1CC2(CSC2)N1.N#N
Barrier: 127 ± 9 kJ/mol
Reaction energy: -176 ± 3 kJ/mol

Reactant: C1CC2(CN=NSC2)N1
Product: N#[N+]CC1(C[S-])CCN1
Barrier: 142 ± 9 kJ/mol
Reaction energy: 132 ± 9 kJ/mol

Reactant: C1CC2(CN=NSC2)N1
Product: C=C1CCN1.C=NN=S
Barrier: 237 ± 3 kJ/mol
Reaction energy: 220 ± 3 kJ/mol

Reactant: C1CC2(CN=NSC2)N1
Product: NCCC1=CN=NSC1
Barrier: 246 ± 3 kJ/mol
Reaction energy: -36 ± 3 kJ/mol

Reactant: C1CC2(CN=NSC2)N1
Product: C=C1CN=NSC1.C=N
Barrier: 265 ± 9 kJ/mol
Reaction energy: 72 ± 3 kJ/mol